Computed barriers for different R in [R]COC(=O)OC with phosphaethene (gas phase, no zero-point energy; relative to separate molecules; closed-shell steps only; lowest routes found; from a machine-learned potential, ±0.8 kcal/mol)

R = cyclopropyl: C=P.COC(=O)OCC1CC1 → CCPOC(=O)OCC1CC1

barrier, kcal/mol
C=P.COC(=O)OCP(C)C → CCPOC(=O)OCP(C)C: 61.9
C=P.COC(=O)OCOC(F)(F)F → CCPOC(=O)OCOC(F)(F)F: 62.6
C=P.COC(=O)OCC1CC1 → CCPOC(=O)OCC1CC1: 63.1
C=P.COC(=O)OCF → CCPOC(=O)OCF: 62.5
C=P.COCCOC(=O)OC → CCPOC(=O)OCCOC: 64.0